Calculated reactions, lowest barriers found (gas phase, no zero-point energy; reactants and products apart; closed-shell steps only)

reactant: COC(C#COCCN)CO
product: C=CN.COC(C=C=O)CO
barrier: 33 ± 1 kcal/mol
reaction energy: -19 ± 1 kcal/mol

reactant: COC(C#COCCN)CO
product: C=O.NCCOC=C=CCO
barrier: 49 ± 1 kcal/mol
reaction energy: 5 ± 1 kcal/mol

reactant: COC(C#COCCN)CO
product: C=O.COC=C=COCCN
barrier: 50 ± 1 kcal/mol
reaction energy: 11 ± 1 kcal/mol

reactant: COC(C#COCCN)CO
product: COC(/C=[C-]/[O+]=C\CN)CO
barrier: 65 ± 1 kcal/mol
reaction energy: 39 ± 1 kcal/mol

reactant: COC(C#COCCN)CO
product: COC(/C=C1\NCCO1)CO
barrier: 78 ± 1 kcal/mol
reaction energy: -40 ± 1 kcal/mol

reactant: CP/C(O)=N\O.NC1=CNC1O
product: CP[C@@](O)(NO)[C@H]1NC(O)=C1N
barrier: 42 ± 1 kcal/mol
reaction energy: -12 ± 1 kcal/mol

reactant: CP/C(O)=N\O.NC1=CNC1O
product: CP[C@@H](O)N(O)[C@]1(N)C=N[C@H]1O
barrier: 43 ± 1 kcal/mol
reaction energy: -12 ± 1 kcal/mol

reactant: CC(CCNO)N=C=O
product: CC1CCN(O)C(=O)N1
barrier: 54 ± 1 kcal/mol
reaction energy: -20 ± 1 kcal/mol

reactant: CC(CCNO)N=C=O
product: C/C=C/CNO.N#CO
barrier: 59 ± 1 kcal/mol
reaction energy: 43 ± 1 kcal/mol

reactant: CC(CCNO)N=C=O
product: C=CCCNO.N#CO
barrier: 59 ± 1 kcal/mol
reaction energy: 45 ± 1 kcal/mol

reactant: CC(CCNO)N=C=O
product: CC(CC=N)N=C=O.O
barrier: 61 ± 1 kcal/mol
reaction energy: -25 ± 1 kcal/mol

reactant: CC(CCNO)N=C=O
product: C/C=N/C=O.C=CNO
barrier: 68 ± 1 kcal/mol
reaction energy: 39 ± 1 kcal/mol

reactant: CC(CCNO)N=C=O
product: C=CC(C)N=C=O.NO
barrier: 76 ± 1 kcal/mol
reaction energy: 21 ± 1 kcal/mol

reactant: CC(CCNO)N=C=O
product: CC(CNCO)N=C=O
barrier: 88 ± 1 kcal/mol
reaction energy: -31 ± 1 kcal/mol

reactant: CC(CCNO)N=C=O
product: C=NO.CC(C)N=C=O
barrier: 90 ± 2 kcal/mol
reaction energy: 11 ± 1 kcal/mol

reactant: CC(CCNO)N=C=O
product: CC(=O)/N=C/CCNO
barrier: 91 ± 1 kcal/mol
reaction energy: 11 ± 1 kcal/mol

reactant: C#[N+][O-].CC(=O)CCC(=O)O
product: CC(=O)CCC(=O)O.[C-]#[N+]O
barrier: 21 ± 1 kcal/mol
reaction energy: 15 ± 1 kcal/mol

reactant: CC1(P)CCO1
product: CC(=P)CCO
barrier: 45 ± 1 kcal/mol
reaction energy: -10 ± 1 kcal/mol

reactant: CC1(P)CCO1
product: CC1=[PH2]OCC1
barrier: 50 ± 1 kcal/mol
reaction energy: 8 ± 1 kcal/mol

reactant: CC1(P)CCO1
product: C=C(C)P.C=O
barrier: 56 ± 2 kcal/mol
reaction energy: 11 ± 1 kcal/mol

reactant: CC1(P)CCO1
product: C=C.CC(=O)P
barrier: 65 ± 1 kcal/mol
reaction energy: 4 ± 1 kcal/mol

reactant: CC1(P)CCO1
product: CCOC(C)=P
barrier: 75 ± 1 kcal/mol
reaction energy: -11 ± 1 kcal/mol

reactant: CC1(P)CCO1
product: C/C(P)=C\CO
barrier: 92 ± 1 kcal/mol
reaction energy: -7 ± 1 kcal/mol

reactant: CC(C)CC(=O)O.CS
product: CSC(O)(O)CC(C)C
barrier: 40 ± 1 kcal/mol
reaction energy: 6 ± 1 kcal/mol

reactant: CC(C)CC(=O)O.CS
product: CSC(=O)CC(C)C.O
barrier: 43 ± 1 kcal/mol
reaction energy: 1 ± 1 kcal/mol

reactant: CC(C)CC(=O)O.CS
product: CC(C)C.CSC(=O)O
barrier: 80 ± 1 kcal/mol
reaction energy: -1 ± 1 kcal/mol

reactant: CC(C)CC(=O)O.CS
product: CC(C)CC(=O)CS.O
barrier: 83 ± 1 kcal/mol
reaction energy: 9 ± 1 kcal/mol

reactant: C=CC[C@@H](F)[C@@](C)(N)O
product: C=CCC(F)C(C)=O.N
barrier: 41 ± 1 kcal/mol
reaction energy: 10 ± 1 kcal/mol

reactant: C=CC[C@@H](F)[C@@](C)(N)O
product: C[C@@H]1C[C@@H](F)[C@@](C)(N)O1
barrier: 59 ± 1 kcal/mol
reaction energy: -12 ± 1 kcal/mol

reactant: C=CC[C@@H](F)[C@@](C)(N)O
product: C=CCC(F)C(C)=N.O
barrier: 59 ± 1 kcal/mol
reaction energy: 15 ± 1 kcal/mol

reactant: C=CC[C@@H](F)[C@@](C)(N)O
product: C=C/C=C/C(C)(N)O.F
barrier: 62 ± 1 kcal/mol
reaction energy: 12 ± 1 kcal/mol

reactant: C=CC[C@@H](F)[C@@](C)(N)O
product: C[C@]1(N)OCCC[C@H]1F
barrier: 74 ± 1 kcal/mol
reaction energy: -12 ± 1 kcal/mol

reactant: C=CC[C@@H](F)[C@@](C)(N)O
product: C=CCCF.CC(N)=O
barrier: 82 ± 1 kcal/mol
reaction energy: 2 ± 1 kcal/mol

reactant: C=P.CC(=O)CCC(=O)O
product: CPOC(=O)CCC(C)=O
barrier: 13 ± 1 kcal/mol
reaction energy: -33 ± 1 kcal/mol

reactant: C=P.CC(=O)CCC(=O)O
product: C=C(CCC(=O)O)OPC
barrier: 26 ± 1 kcal/mol
reaction energy: -21 ± 1 kcal/mol

reactant: C=P.CC(=O)CCC(=O)O
product: CC(=O)CCC(=O)CPO
barrier: 39 ± 1 kcal/mol
reaction energy: -29 ± 1 kcal/mol

reactant: C=P.CC(=O)CCC(=O)O
product: C=PC(C)(O)CCC(=O)O
barrier: 40 ± 1 kcal/mol
reaction energy: -8 ± 1 kcal/mol

reactant: C=P.CC(=O)CCC(=O)O
product: C=POC(O)CCC(C)=O
barrier: 47 ± 1 kcal/mol
reaction energy: -9 ± 1 kcal/mol

reactant: C=P.CC(=O)CCC(=O)O
product: C=PC(O)(O)CCC(C)=O
barrier: 69 ± 1 kcal/mol
reaction energy: 4 ± 1 kcal/mol